Calculated reactions, lowest barriers found (gas phase, no zero-point energy; reactants and products apart; closed-shell steps only)

reaction, barrier, reaction energy (kJ/mol)
CCO/C=N/O.NC(F)(F)n1nccn1>>CCO.O/N=C/NC(F)(F)n1nccn1  292 ± 4  +22 ± 4
CCCCC#CCCl>>C=C=CCCl.C=CC  244 ± 2  +100 ± 2
CCCCC#CCCl>>C=C=C=CCCC.Cl  249 ± 2  +100 ± 2
C[C@H]1CCN(C)[Si@]1(C)CO>>C[C@H]1CCN(C)C[Si@]1(C)O  238 ± 3  -104 ± 3
C[C@H]1CCN(C)[Si@]1(C)CO>>CC[Si@@]1(O)[C@@H](C)CCN1C  311 ± 3  -170 ± 3
C[C@H]1CCN(C)[Si@]1(C)CO>>C=[Si]1C(C)CCN1C.CO  371 ± 3  +202 ± 3
C[C@H]1CCN(C)[Si@]1(C)CO>>C=N[Si@](C)(CO)[C@@H](C)CC  508 ± 3  +48 ± 3
CC1=C(C)C(C)(Br)SN=C1>>Br.C=C1SN=CC(C)=C1C  83 ± 3  +75 ± 3
CC1=C(C)C(C)(Br)SN=C1>>Br.C=C1C=NSC(C)=C1C  85 ± 3  +60 ± 3
CC1=C(C)C(C)(Br)SN=C1>>C=C1C(C)=CNSC1(C)Br  290 ± 3  +33 ± 3
C=CC(C#CC)(CO)NOC>>C=O.CC#C/C(=C/C)NOC  188 ± 3  +63 ± 3
C=CC(C#CC)(CO)NOC>>C=CC(=C=CC)NOC.C=O  191 ± 3  +75 ± 3
C=CC(C#CC)(CO)NOC>>C=C=C1[C@H](C)[C@@]1(CO)NOC  232 ± 3  +55 ± 3
C=CC(C#CC)(CO)NOC>>C=CC(C#C[CH2-])(CO)[NH2+]OC  260 ± 3  +216 ± 3
C=CC(C#CC)(CO)NOC>>C#C.CC=C=C(CO)NOC  300 ± 3  +165 ± 3
C=CC(C#CC)(CO)NOC>>C=CC1(CO)/C(=C\C)N1OC  365 ± 3  +18 ± 3
C=CC(C#CC)(CO)NOC>>C=CC(C#CC)NOC.C=O  385 ± 3  +90 ± 3
C[C@]12C[C@H]1C(=O)[C@@]2(F)N=O>>C/C(CC=C=O)=C(\F)N=O  88 ± 3  -39 ± 3
C[C@]12C[C@H]1C(=O)[C@@]2(F)N=O>>C=C1CC1C(=O)/C(F)=N/O  211 ± 3  -36 ± 3
C[C@]12C[C@H]1C(=O)[C@@]2(F)N=O>>C[C@]12C[C@H]1C(=O)C(F)=[N+]2[O-]  223 ± 9  -108 ± 3
C[C@]12C[C@H]1C(=O)[C@@]2(F)N=O>>C=C1CC=C(O)C1(F)N=O  258 ± 3  -69 ± 3
C[C@]12C[C@H]1C(=O)[C@@]2(F)N=O>>CC1=CCC(=O)C1(F)N=O  262 ± 9  -115 ± 3
C[C@]12C[C@H]1C(=O)[C@@]2(F)N=O>>C[C@@]12CC1=C(O)[C@@]2(F)N=O  332 ± 3  +212 ± 3